Calculated reactions, lowest barriers found (gas phase, electronic energies; products apart; closed-shell steps only; machine-learned potential, ±0.7 kcal/mol)

**C=CC(=C)C(O)P[SiH3]**
1. C=CC(=C)C=P.O[SiH3]; ΔE = -6.5 kcal/mol   activation energy 31.2 kcal/mol
2. C/C=C1\C[SiH2]PC1O; ΔE = -26.2 kcal/mol   activation energy 38.1 kcal/mol
3. C=CC(=C)/C=P/[SiH3].O; ΔE = 8.8 kcal/mol   activation energy 49.3 kcal/mol
4. C=C=CC.O=CP[SiH3]; ΔE = 27.2 kcal/mol   activation energy 60.1 kcal/mol


**N[C@](Cl)(Br)[C@@H](F)NCCO**
1. Cl.N=C(Br)C(F)NCCO; ΔE = 15.8 kcal/mol   activation energy 34.3 kcal/mol
2. Br.N=C(Cl)C(F)NCCO; ΔE = 14.3 kcal/mol   activation energy 35.6 kcal/mol
3. N[C@@](F)(Br)[C@H](Cl)NCCO; ΔE = 0.0 kcal/mol   activation energy 38.8 kcal/mol
4. F.NC(Cl)(Br)/C=N/CCO; ΔE = 11.2 kcal/mol   activation energy 52.4 kcal/mol
5. C=CN[C@H](F)[C@@](N)(Cl)Br.O; ΔE = 10.1 kcal/mol   activation energy 81.1 kcal/mol


**CC/C(=N\SC)C(C)F**
1. C=S.CCC(=N)C(C)F; ΔE = 22.2 kcal/mol   activation energy 57.8 kcal/mol
2. C=C/C(CC)=N/SC.F; ΔE = 12.4 kcal/mol   activation energy 58.5 kcal/mol
3. CC/C(NSC)=C(/C)F; ΔE = 9.5 kcal/mol   activation energy 67.3 kcal/mol
4. [CH2-][SH+]/N=C(\CC)C(C)F; ΔE = 56.4 kcal/mol   activation energy 80.5 kcal/mol


**C/C=C(\C)C(C)(C)C1=C2[N-][NH+]21**
1. C/C=C(\C)C(C)(C)C(=N)C#N; ΔE = -121.8 kcal/mol   activation energy 4.3 kcal/mol